Calculated reaction energies (gas phase, no zero-point energy; products apart; closed-shell steps only; ±0.7 kcal/mol)

O=S(OC[c:3]1ccnc[cH:4]1)([CH3:1])=[O:2]>>O=S1(=[CH2:1])OC[CH:3]2C=CN=C[CH:4]2[O:2]1
broken C1-H5; formed O2-C4, C3-H5
ΔE = +72.2 kcal/mol


C#C[CH2:4][CH2:1][O:2]S(C)(=O)=[O:3]>>C#C[CH:4]=[CH2:1].CS(=O)(=[O:2])[OH:3]
broken C1-O2, C4-H5; formed O3-H5
ΔE = +13.9 kcal/mol

C#CCCOS(=O)([CH3:1])=[O:2]>>C#CCCOS(=O)(=[CH2:1])[OH:2]
broken C1-H3; formed O2-H3
ΔE = +48.8 kcal/mol

C#CC[CH2:1]O[S:2](C)(=O)=[O:3]>>C#CC[CH:1]1O[S:2]1(C)(=O)[OH:3]
broken C1-H4; formed C1-S2, O3-H4
ΔE = +68.2 kcal/mol